Computed reactions and their energies (gas phase, electronic energies; products apart; machine-learned potential, ±0.4 kcal/mol)

reactant: O=C1C[NH:1][CH:2]1[F:3]
product: O=C1C[N:1]=[CH:2]1.[FH:3]
bonds: broken N1–H4, C2–F3; formed F3–H4
reaction energy: +11.4 kcal/mol

reactant: FC1[C:2](=[O:1])C[NH:3]1
product: F[C@@H]1[C@@:2]2([OH:1])C[N:3]12
bonds: broken N3–H4; formed O1–H4, C2–N3
reaction energy: +28.3 kcal/mol

reactant: F[CH:4]1[C:2](=[O:1])C[NH:3]1
product: F[C-:4]1[C:2]2([OH:1])C[NH+:3]21
bonds: broken C4–H5; formed O1–H5, C2–N3
reaction energy: +72.8 kcal/mol

reactant: FC1N[CH2:2]C1=[O:1]
product: FC1N[CH:2]=C1[OH:1]
bonds: broken C2–H3; formed O1–H3
reaction energy: +16.9 kcal/mol

reactant: O=[C:1]1[CH2:2]N[CH:3]1F
product: O=[C:1]=[C:3](F)N[CH3:2]
bonds: broken C1–C2, C3–H4; formed C2–H4
reaction energy: +15.9 kcal/mol

reactant: C[O:1][CH:2](C#N)[OH:3]
product: C[OH:1].N#C[CH:2]=[O:3]
bonds: broken O1–C2, O3–H4; formed O1–H4
reaction energy: +17.4 kcal/mol

reactant: O[CH:3](C#[N:4])[O:2][CH3:1]
product: O[CH:3]=C=[NH:4].[CH2:1]=[O:2]
bonds: broken C1–H5, O2–C3; formed N4–H5
reaction energy: +44.3 kcal/mol

reactant: CO[CH:1]([OH:2])[C:3]#[N:4]
product: CO[CH:1]1[C:3]([OH:2])=[N:4]1
bonds: broken C1–O2; formed C1–N4, O2–C3
reaction energy: +30.9 kcal/mol

reactant: C=[CH:1][CH:2]1C=C[CH2:3]C(CC)=N1
product: C=[CH2:1].CCc1n[cH:2]cc[cH:3]1
bonds: broken C1–C2, C3–H4; formed C1–H4
reaction energy: -7.5 kcal/mol

reactant: C=C[CH:1]1N=[C:4](CC)C[CH:3]=[CH:2]1
product: C=C[C:1]1=N[C@:4]2(CC)C[C@@H:3]2[CH2:2]1
bonds: broken C1–H5; formed C2–H5, C3–C4
reaction energy: +2.2 kcal/mol

reactant: C=CC1[CH:1]=C[CH2:2][C:3](CC)=[N:4]1
product: C=C[C@H]1[C@H:1]2C=[CH:2][C@H:3](CC)[N:4]12
bonds: broken C2–H5; formed C1–N4, C3–H5
reaction energy: +21.0 kcal/mol